[R]C=O with 2-methoxybutadiene (addition): calculated barriers against R (gas phase, electronic energies; relative to separate molecules; lowest routes found)

R = fluoromethyl: C=CC(=C)OC.O=CCF → C=C=C(CC(O)CF)OC

R,barrier / kcal/mol,reaction energy / kcal/mol
acetyl,30.8 ± 0.4,-4.1 ± 0.5
methoxycarbonyl,31.4 ± 0.5,-4.5 ± 0.5
H,32.4 ± 0.3,-4.0 ± 0.3
fluoromethyl,35.6 ± 0.7,-3.4 ± 0.7
chloro,38.2 ± 0.6,+3.9 ± 0.6
fluoro,42.1 ± 0.6,+5.7 ± 0.6